Loss of isocyanic acid: 5 computed examples (gas phase, electronic energies; products apart; closed-shell steps only; from a machine-learned potential, ±0.6 kcal/mol)

(barrier, reaction energy; kcal/mol)
- C=C=C(CP)C(N)=O → CC#CCP.N=C=O: 58, 17
- CNC1=NOC1=N → CN=C=N.N=C=O: 72, -44
- C=C=C(CP)C(N)=O → C=C=CCP.N=C=O: 78, 20
- CCCC(CC)OC=N → CCCCCC.N=C=O: 84, -6
- CC(=N)C(=N)O → CC=N.N=C=O: 92, 11